Computed reactant, transition state and product (electronic energies, gas phase; ±0.6 kcal/mol)

C1=CCCC1.O=N[O-] → [O-]N(O)C1C=CCC1 (addition)

16
reactant, positions in Å
C 0.1 -0.1 -1.7
C -1.1 -0.2 -1.3
C -1.2 -0.6 0.1
C 0.3 -1.1 0.4
C 1.1 -0.4 -0.6
H 0.4 0.3 -2.7
H -2.0 0.0 -1.9
H -1.9 -1.4 0.3
H -1.4 0.3 0.8
H 0.3 -2.1 0.3
H 0.6 -0.8 1.4
H 1.5 0.6 -0.2
H 2.0 -1.0 -1.0
O -0.5 1.8 2.3
N 0.6 2.3 2.3
O 1.6 1.5 2.1

16
transition state, 45.0 kcal/mol above the reactant
C 0.2 0.3 -1.2
C -1.1 -0.1 -0.7
C -1.0 -1.0 0.4
C 0.5 -1.5 0.5
C 1.3 -0.5 -0.4
H 0.3 0.9 -2.0
H -2.0 0.3 -1.1
H -1.8 -1.5 0.9
H -0.6 0.7 1.4
H 0.6 -2.5 0.1
H 0.9 -1.5 1.5
H 1.8 0.2 0.2
H 2.0 -1.0 -1.1
O -1.0 2.7 0.2
N 0.0 2.2 0.3
O 0.1 1.4 1.5

16
product, 28.6 kcal/mol relative to the reactant
C 0.1 0.6 -0.8
C -1.1 -0.2 -0.5
C -0.9 -1.3 0.2
C 0.5 -1.5 0.5
C 1.2 -0.4 -0.3
H 0.2 0.9 -1.8
H -2.1 0.2 -0.8
H -1.7 -2.0 0.5
H -0.7 1.7 1.6
H 0.9 -2.5 0.3
H 0.7 -1.3 1.6
H 2.0 0.1 0.2
H 1.7 -0.9 -1.2
O -0.9 2.6 -0.3
N 0.2 1.9 -0.1
O 0.2 1.4 1.5

Changing bonds at start, saddle and product (Å; atoms numbered as listed): C3-H9 1.09, 1.92, 3.39; C1-N15 4.70, 2.43, 1.50; H9-O16 3.51, 1.01, 0.97